Computed reactions, easiest found (gas phase, electronic energies; products apart; machine-learned potential)

Reactions of CC[C@H]1B[C@@H]([C@@H](F)CBr)N1
- CCC1[BH-]2C(C(F)CBr)[NH+]21: Ea = 4.6 ± 0.7 kcal/mol, energy change -4.6 ± 0.7 kcal/mol  (ring closure (ring of 3))
- BC(CC)N/C=C(\F)CBr: Ea = 24.1 ± 0.7 kcal/mol, energy change 0.7 ± 0.7 kcal/mol
- CC[C@H]1B[C@@H](/C=C/Br)N1.F: Ea = 63.2 ± 0.7 kcal/mol, energy change 15.9 ± 0.7 kcal/mol  (loss of hydrogen fluoride)

Reactions of CCC(=O)OC1CO1
- CCC(=O)OCC=O: Ea = 41.2 ± 0.3 kcal/mol, energy change -19.0 ± 0.3 kcal/mol
- CCC(=O)OC(C)=O: Ea = 59.8 ± 2.0 kcal/mol, energy change -34.6 ± 0.3 kcal/mol
- CCC(=O)COC=O: Ea = 70.1 ± 0.3 kcal/mol, energy change -19.5 ± 0.3 kcal/mol
- CC=C=O.OC1CO1: Ea = 75.2 ± 0.3 kcal/mol, energy change 38.1 ± 0.3 kcal/mol
- C/C=C(/O)OC1CO1: Ea = 76.3 ± 0.3 kcal/mol, energy change 25.2 ± 0.3 kcal/mol  ([1,3] hydrogen shift)

Reactions of C=C(C)C1(O)OCC(=N)C1=O
- C=C(C)C(=O)C(=O)C(=N)CO: Ea = 45.3 ± 0.8 kcal/mol, energy change 2.0 ± 0.8 kcal/mol
- C=C(C)C(O)([C]O)OCC#N: Ea = 72.1 ± 0.8 kcal/mol, energy change 55.6 ± 0.8 kcal/mol
- C=C1C[C@]2(N)CO[C@@]1(O)C2=O: Ea = 99.9 ± 0.8 kcal/mol, energy change -2.0 ± 0.8 kcal/mol
- C=C(C)C(O)(OC)C(=O)C#N: Ea = 104.1 ± 0.8 kcal/mol, energy change 6.5 ± 0.8 kcal/mol